[R]c1ccccn1 with ozone (cycloaddition): computed barriers against R (electronic energies, gas phase; relative to separate molecules; lowest routes found; from a machine-learned potential, ±0.9 kcal/mol)

R = trifluoromethoxy: FC(F)(F)Oc1ccccn1.O=[O+][O-] → FC(F)(F)OC1=N[C@@H]2OOO[C@@H]2C=C1

barrier, kcal/mol
FC(F)(F)Oc1ccccn1.O=[O+][O-] → FC(F)(F)OC1=N[C@@H]2OOO[C@@H]2C=C1: 11.7
Clc1ccc(-c2ccccn2)cc1.O=[O+][O-] → Clc1ccc(C2=N[C@@H]3OOO[C@@H]3C=C2)cc1: 11.9
C=Cc1ccccn1.O=[O+][O-] → C=CC1=N[C@@H]2OOO[C@@H]2C=C1: 12.2
N#CCc1ccccn1.O=[O+][O-] → N#CCC1=N[C@@H]2OOO[C@@H]2C=C1: 13.5
O=C(O)c1ccccn1.O=[O+][O-] → O=C(O)C1=N[C@@H]2OOO[C@@H]2C=C1: 17.6